Isomers, calculated energies in kcal/mol (electronic energies, gas phase; best shapes found; ±0.6 kcal/mol)

| isomer | energy |
|---|---|
| C1CC(C2CSCS2)C1 | 0 |
| CSC(C=S)C1CCC1 | 17 |
| C=C(SCS)C1CCC1 | 19 |
| SCSCC=C1CCC1 | 21 |

| isomer | energy |
|---|---|
| OCC1=NCNCN1 | 0 |
| C=NC/N=C(\N)CO | 9 |
| OC=C1NCNCN1 | 11 |
| C=NCNC(=N)CO | 12 |
| OCC1=NC[NH2+]C[N-]1 | 31 |